Calculated reaction energies (gas phase, electronic energies; reactants and products apart; closed-shell steps only)

CC(=O)CC(=O)C(O)C([NH2:1])=[O:2]>>CC(=O)CC(=O)C(O)C(=[NH:1])[OH:2]
broken N1–H3; formed O2–H3
ΔE 64 ± 3 kJ/mol

CC(=O)CC(=O)C([OH:1])[C:2](N)=[O:3]>>CC(=O)CC(=O)[C@@H]1[O:1][C@:2]1(N)[OH:3]
broken O1–H4; formed O1–C2, O3–H4
ΔE 150 ± 3 kJ/mol

NC(=O)C(O)C(=O)CC([CH3:1])=[O:2]>>NC(=O)C(O)C(=O)CC(=[CH2:1])[OH:2]
broken C1–H3; formed O2–H3
ΔE 51 ± 3 kJ/mol

C#C[C:1]1(C(Cl)=[C:2]=O)C[CH2:3]1>>C#C[C:1]1=C(Cl)[C:2](=O)[CH2:3]C1
broken C1–C3; formed C2–C3
ΔE -180 ± 3 kJ/mol

Cl[C:3](=C=[O:4])[C:2]1(C#[CH:1])CC1>>Cl[C:3]#C[O:4][CH:1]=C=[C:2]1CC1
broken C2–C3; formed C1–O4
ΔE 223 ± 3 kJ/mol

C=[C:1]=[C:2](C=O)C/[N:3]=C\[CH3:4]>>C=[CH:1][C:2]1(C=O)C[N:3]1C=[CH2:4]
broken C4–H5; formed C1–H5, C2–N3
ΔE 24 ± 3 kJ/mol

C/[CH:4]=[N:3]\CC(=C=[CH2:1])C=[O:2]>>C[CH:4]1[O:2]C=C(C#[CH:1])C[NH:3]1
broken C1–H5; formed O2–C4, N3–H5
ΔE -26 ± 3 kJ/mol

C=C=[C:1]([CH:2]=O)[CH2:3]/N=[CH:4]\C>>C=C=[C:1]=[C:2]=O.C[CH2:4]N=[CH2:3]
broken C1–C3, C2–H5; formed C4–H5
ΔE 138 ± 3 kJ/mol

C=C=C([CH:1]=[O:2])[CH2:3]/N=[CH:4]\C>>C=C=C1[CH2:1][O:2][CH:4](C)N=[CH:3]1
broken C3–H5; formed C1–H5, O2–C4
ΔE -34 ± 3 kJ/mol

CSC(C)(O)Cl.O=[C:1]([OH:2])[Br:3]>>CSC(C)(O)Cl.O=[C:1]=[O:2].[BrH:3]
broken C1–Br3, O2–H4; formed Br3–H4
ΔE -57 ± 3 kJ/mol

CSC(C)(Cl)[OH:3].O[C:2](Br)=[O:1]>>CSC(C)(Cl)[O:3][C:2](O)(Br)[OH:1]
broken O3–H4; formed O1–H4, C2–O3
ΔE 23 ± 3 kJ/mol

OC(C(=[O:1])[CH2:2][O:3][CH3:4])c1ccccc1>>OC(C([OH:1])=[CH2:2])c1ccccc1.[O:3]=[CH2:4]
broken C2–O3, C4–H5; formed O1–H5
ΔE 83 ± 2 kJ/mol

O=C(C[CH:3]=[CH2:4])C(O)[CH2:1]C#[CH:2]>>O=C1C[C@@H:3]([CH3:4])[CH:2]=C=[CH:1][C@H]1O
broken C1–H5; formed C2–C3, C4–H5
ΔE -38 ± 2 kJ/mol

C=CCC(=O)[CH:1]([OH:2])[CH2:3]C#[CH:4]>>C(=[CH2:3])=[CH2:4].C=CCC(=O)[CH:1]=[O:2]
broken C1–C3, O2–H5; formed C4–H5
ΔE 84 ± 2 kJ/mol

C#CCC(C(=O)C[CH:2]=[CH2:3])[OH:1]>>C#CC[C@@H]1C(=O)C[C@H:2]([CH3:3])[O:1]1
broken O1–H4; formed O1–C2, C3–H4
ΔE -52 ± 2 kJ/mol

C#CCC(C(=O)C[CH:2]=[CH2:3])[OH:1]>>C#CCC1C(=O)C[CH2:2][CH2:3][O:1]1
broken O1–H4; formed O1–C3, C2–H4
ΔE -39 ± 2 kJ/mol

C=CC[C:1](C(O)[CH2:3]C#[CH:4])=[O:2]>>C=CC[C@:1]1([OH:2])[C@H](O)[CH:3]=C=[CH:4]1
broken C3–H5; formed C1–C4, O2–H5
ΔE 194 ± 9 kJ/mol

C[C@@H]1[C@@H](CO)S[NH:3][CH2:2][NH:1]1>>C[C@H]([C@@H](CO)S[N:3]=[CH2:2])[NH2:1]
broken N1–C2, N3–H4; formed N1–H4
ΔE 51 ± 3 kJ/mol

OC[C@H]1SNC[NH:3][C@@H:2]1[CH3:1]>>OCC(SNC[NH2:3])[CH:2]=[CH2:1]
broken C1–H4, C2–N3; formed N3–H4
ΔE 71 ± 3 kJ/mol

C[C@H:1]1[NH:2]CN[S:3][C@@H:4]1CO>>C/[CH:1]=[N:2]/CN[SH+:3][CH-:4]CO
broken C1–C4, N2–H5; formed S3–H5
ΔE 267 ± 3 kJ/mol

C[C@H]1NCNS[C@@H:1]1[CH2:2][OH:3]>>CC1NCNS[CH2:1]1.[CH2:2]=[O:3]
broken C1–C2, O3–H4; formed C1–H4
ΔE 97 ± 3 kJ/mol

C[C@H:1]1[NH:2]CNS[C@@H:3]1CO>>C/[CH:1]=[N:2]/CNS[CH2:3]CO
broken C1–C3, N2–H4; formed C3–H4
ΔE 54 ± 3 kJ/mol

CSC(C)(C)[CH:1]([NH2:2])[OH:3]>>CSC(C)(C)[CH:1]=[O:3].[NH3:2]
broken C1–N2, O3–H4; formed N2–H4
ΔE 38 ± 2 kJ/mol

CSC(C)(C)[CH:1]([NH2:2])[OH:3]>>CSC(C)(C)[CH:1]=[NH:2].[OH2:3]
broken C1–O3, N2–H4; formed O3–H4
ΔE 51 ± 2 kJ/mol

C[S:1][C:2](C)(C(N)O)[CH3:3]>>C[C:2](C(N)O)=[CH2:3].C[SH:1]
broken S1–C2, C3–H4; formed S1–H4
ΔE 105 ± 2 kJ/mol

CS[C:1](C)(C)[CH:2](N)[OH:3]>>CS[CH:1](C)C.N[CH:2]=[O:3]
broken C1–C2, O3–H4; formed C1–H4
ΔE 9 ± 2 kJ/mol

CC(C)(C(O)[NH2:3])[S:2][CH3:1]>>CC(C)(C(O)[NH:3][CH3:1])[SH:2]
broken C1–S2, N3–H4; formed C1–N3, S2–H4
ΔE 20 ± 2 kJ/mol